Calculated reactions, lowest barriers found (gas phase, no zero-point energy; products apart; from a machine-learned potential, ±0.6 kcal/mol)

# N#COC1OC(=O)O1

| product | barrier (kcal/mol) | reaction energy (kcal/mol) | kind |
|---|---|---|---|
| N#COC=O.O=C=O | 24 | -25 | retro-[2+2] cycloaddition |